Loss of hydrogen, calculated (gas phase, no zero-point energy; reactants and products apart; closed-shell steps only)

barrier, reaction energy in kJ/mol
- CC=N.CN(C)C → CC#N.CN(C)C.[H][H]: 226 ± 2, 59 ± 2
- CC/C(F)=C(\O)NP → C/C=C(/F)C(=O)NP.[H][H]: 242 ± 2, 34 ± 2
- C[C@H]1C[C@@H]([C@@](C)(N)CNO)O1 → C[C@H]1C[C@@H]([C@@](C)(N)/C=[NH+]/[O-])O1.[H][H]: 269 ± 3, 137 ± 3
- CC[C@H](N)N[Si@@H](O)CO → CC[C@H](N)N[Si@@]1(O)CO1.[H][H]: 272 ± 3, 71 ± 3
- CC/N=N\C(C)CN → C/C=N\N=C(/C)CN.[H][H]: 321 ± 2, 70 ± 2
- N=CCCCl → N#CCCCl.[H][H]: 429 ± 9, 70 ± 2